Calculated reactions, lowest barriers found (gas phase, no zero-point energy; reactants and products apart; from a machine-learned potential)

reaction, barrier, reaction energy (kJ/mol)
C/C=C(\N)C(C)Cl>>C=C/C(N)=C/C.Cl,191 ± 2,79 ± 2
C/C=C(\N)C(C)Cl>>C=C/C(N)=C\C.Cl,228 ± 2,85 ± 2
C/C=C(\N)C(C)Cl>>C=CC(=N)C(C)Cl.[H][H],291 ± 2,150 ± 2
C/C=C(\N)C(C)Cl>>CCC(=N)C(C)Cl,294 ± 2,-2 ± 2
C/C=C(\N)C(C)Cl>>CC/C(N)=C(\C)Cl,302 ± 2,1 ± 2
C/C=C(\N)C(C)Cl>>C/C=C(\[NH3+])[C-](C)Cl,322 ± 2,264 ± 2
C/C=C(\N)C(C)Cl>>CC=C=N.CCCl,479 ± 2,136 ± 2
O/C(F)=C1\S[C@@H]2C[C@H]1C2>>[O-]/C(F)=C1\[SH+]C2CC1C2,143 ± 3,107 ± 3
O/C(F)=C1\S[C@@H]2C[C@H]1C2>>F.O=C=C1S[C@@H]2C[C@H]1C2,209 ± 3,51 ± 3
N=c1ccsn1F.O[C@H]1N[C@H]1OP>>N=C1C[C@@H](PO[C@@H]2N[C@@H]2O)SN1F,154 ± 4,-90 ± 4
N=c1ccsn1F.O[C@H]1N[C@H]1OP>>NC1=C[C@H]([C@@]2(OP)N[C@@H]2O)SN1F,271 ± 9,-108 ± 4